Calculated reactions, lowest barriers found (gas phase, no zero-point energy; reactants and products apart; closed-shell steps only; machine-learned potential, ±0.7 kcal/mol)

product, reaction energy, barrier (kcal/mol)

**CO/N=C1\CN=COC1**
C.O=NC1=CN=COC1	+19.9	77.6  (loss of methane)
**C=CN(C)C.Clc1ccc(CCBr)cc1**
CN(C)[C@@H]1C[C@@H]2C=C(CCBr)[C@H]1C=C2Cl	+4.9	38.5  ([4+2] cycloaddition)
CN(C)[C@@H]1C[C@]2(Cl)C=C[C@@]1(CCBr)C=C2	+7.2	40.1  ([4+2] cycloaddition)
**CC(Br)P(C)C.O=CO**
C.CC(Br)P(C)OC=O	-6.5	66.9
CCBr.CP(C)OC=O	-5.5	72.0
CP(C)C(C)(Br)C(O)O	-1.4	76.9  (addition)
CP(C)C(Br)CC=O.O	+10.9	79.7
**C#[N+][O-].CC(Br)OC(F)(F)F**
C#N.CC(Br)[O+]([O-])C(F)(F)F	+66.8	73.1  (substitution at oxygen)
CC=O.FC(F)(F)O/N=C\Br	-13.8	110.6